Calculated reactions, lowest barriers found (electronic energies, gas phase; relative to separate molecules; ±0.6 kcal/mol)

# C#CN(C)C.C=CO

| product | barrier (kcal/mol) | reaction energy (kcal/mol) |
|---|---|---|
| C=C(CC=O)N(C)C | 18.4 | -51.6 |
| C=COC(=C)N(C)C | 27.6 | -37.1 |
| CC(O)C#CN(C)C | 69.8 | -24.6 |